Isomers, calculated energies in eV (electronic energies, gas phase; best shapes found; ±0.01 eV)

C1=COCCC1  0.00
CC1C=COC1  0.15
C=CCCC=O  0.23
C=C1OCC1C  0.82
C=CCOC=C  0.99
C=C[CH-]/[O+]=C\C  2.55